Calculated reactions (gas phase, no zero-point energy; products apart)

O=[C:1](F)[C:3]1=[N:2][S:4]1 → O=[C:1](F)[N:2]=[C:3]=[S:4] (rearrangement): broken C1–C3, N2–S4; formed C1–N2; ΔE = -2.07 ± 0.02 eV; barrier 1.27 ± 0.10 eV

O=[C:1](F)[C:2]1=N[S:3]1 → O=[C:1](F)[S:3][N+]#[C-:2] (rearrangement): broken C1–C2, C2–S3; formed C1–S3; ΔE = -0.46 ± 0.02 eV; barrier 1.74 ± 0.02 eV

O=[C:2](C1=[N:3][S:4]1)[F:1] → O=[C:2]1/C(=[N:3]\[F:1])[S:4]1 (rearrangement): broken F1–C2, N3–S4; formed F1–N3, C2–S4; ΔE = 1.62 ± 0.02 eV; barrier 2.31 ± 0.02 eV

O=[C:2]([F:1])[C:4]1=[N:3][S:5]1 → [F:1][S:5][C:4]#[N:3].[O+]#[C-:2] (loss of carbon monoxide): broken F1–C2, C2–C4, N3–S5; formed F1–S5; ΔE = -0.37 ± 0.02 eV; barrier 2.59 ± 0.09 eV